Loss of hydrogen fluoride, calculated barrier (gas phase, electronic energies; relative to separate molecules; closed-shell steps only)

barrier in eV
CCCC(F)(C=C=O)CO | CCC/C(C=C=O)=C\O.F | 2.40 ± 0.03
C=C[C@@](C)(F)[C@H](Br)N(C)O | C=C/C(C)=C(/Br)N(C)O.F | 2.61 ± 0.03
C=C(SC#CC)C(F)(S)CC | C=C(SC#CC)C(=S)CC.F | 1.92 ± 0.03
CCNC(=C=O)C(C)F | C=CC(=C=O)NCC.F | 2.21 ± 0.03
O[C@@H]1/C(=C/Cl)N[C@@H]1F | F.[CH]N/C(C=O)=C\Cl | 1.96 ± 0.02
FCS | C=S.F | 2.19 ± 0.01
CF.CNC | C.F.[CH]NC | 3.60 ± 0.02
CCO.CF | C.CC=O.F | 3.35 ± 0.02
CC1=C(O)CSC1F | Cc1cscc1O.F | 2.12 ± 0.02
C=CO.FCOC(F)(F)F | CC=O.F.[CH]OC(F)(F)F | 2.79 ± 0.03
C[C@@H](F)[C@]1(C)C[C@H]1N | C=C[C@]1(C)C[C@H]1N.F | 2.71 ± 0.02
NC1(F)N=CCN1 | F.NC1=NCC=N1 | 1.11 ± 0.02
CF.CNC | C.C=NC.F | 3.39 ± 0.02
CF.CN | C.F.[CH]N | 3.61 ± 0.02
C=CCCF.FB(F)F | C=CC=C.F.FB(F)F | 1.37 ± 0.03